Loss of hydrogen fluoride, calculated reaction energy (gas phase, no zero-point energy; products apart; closed-shell steps only)

(reaction energy; kJ/mol)
CNC(N)(F)C#N | CNC(=N)C#N.F | 21 ± 2
COC/C=C/C(O)F | COC/C=C/C=O.F | 28 ± 2
N#CSC(F)(F)C1(F)C[SiH2]1 | F.N#CSC(F)(F)C1=C[SiH2]1 | 55 ± 3
C/N=C(/P)C(F)F | C=N/C(P)=C/F.F | 71 ± 2
COC(O)/C=C/CF | C=C/C=C(/O)OC.F | 27 ± 2
CN(C)C(O)/C=C/C(F)(F)F | CN(C)C(O)C=C=C(F)F.F | 199 ± 3
C[C@@]1(F)C[C@@](N)(S)OCS1 | CC1=CC(N)(S)OCS1.F | 53 ± 3
CCC(F)SN=C(C)C | C/C=C\SN=C(C)C.F | 52 ± 3
COCOC(C)(C)F | C=C(C)OCOC.F | 87 ± 2
CCC(CN)C(=O)F | CCC1CNC1=O.F | 64 ± 2
C[C@@H](N)[C@H](O)F | CC(N)C=O.F | 64 ± 2
C=C(CO)C(O)F | C=C(C=O)CO.F | 30 ± 2
FCC1=CCSC1 | C=C1C=CSC1.F | 29 ± 2
O=CC(O)/C=C/CF | C=C=CC(O)C=O.F | 97 ± 2
CC(F)=C=NNCN | CC#C/N=N/CN.F | 68 ± 2
O[C@@]1(F)C2=CO[C@@H]1CO2 | F.O=C1C2=COC1CO2 | 50 ± 9
OC/C=C\C(F)(F)F | F.FC1(F)C=CCO1 | -6 ± 2
CC1(F)CN2ON2S1 | CC1=CN2ON2S1.F | 55 ± 2
COCC(O)/C=C/CF | C=C=CC(O)COC.F | 100 ± 3
C=CC(O)F | C=C=CO.F | 134 ± 2